Calculated reactions, lowest barriers found (gas phase, electronic energies; reactants and products apart; closed-shell steps only)

reaction, barrier, reaction energy (kJ/mol)
CBC.CC(C)c1ccc[nH]1>>CB(C)C1C=C(C(C)C)NC1  61 ± 3  -39 ± 3
CBC.CC(C)c1ccc[nH]1>>C[BH-]1[NH+]2C(C)C=CC12C(C)C  263 ± 3  -32 ± 3
CBC.CC(C)c1ccc[nH]1>>CB(C)c1ccc[nH]1.CCC  275 ± 3  -76 ± 3
N#CCc1ccc[nH]1.c1ccoc1>>N#CC[C@]12NC=C[C@H]1[C@H]1C=C[C@@H]2O1  145 ± 4  35 ± 4
N#CCc1ccc[nH]1.c1ccoc1>>N#CCC1=C[C@H]2[C@@H](N1)[C@H]1C=C[C@@H]2O1  147 ± 4  35 ± 4
N#CCc1ccc[nH]1.c1ccoc1>>N#CC[C@H]1C=C[C@H](c2ccco2)N1  237 ± 4  0 ± 4
CNC.N#CCc1ccc[nH]1>>CN(C)C(=N)Cc1ccc[nH]1  179 ± 3  -65 ± 3
C=CC(=C=C=CC)C(=O)S>>C=CC#C/C(=C\C)C(=O)S  170 ± 3  -38 ± 3
CC(=O)SCOc1ccccc1>>C=C=O.SCOc1ccccc1  284 ± 4  138 ± 4
CC(=O)SCOc1ccccc1>>C=C(O)SCOc1ccccc1  292 ± 4  75 ± 4
CC(=O)SCOc1ccccc1>>C.S=COc1ccccc1.[C-]#[O+]  351 ± 4  86 ± 4
CCCC(=O)SCC#N>>CCCC(=S)OCC#N  258 ± 3  63 ± 3
CCCC(=O)SCC#N>>CC/C=C1\OC(=N)CS1  309 ± 3  56 ± 3
CCCC(=O)SCC#N>>CC/C=C1/OC(=N)CS1  312 ± 3  57 ± 3
CCCC(=O)SCC#N>>CC/C=C(\O)SCC#N  315 ± 3  77 ± 3
CCCC(=O)SCC#N>>C=C=NOC(=S)CCC  359 ± 3  310 ± 3
CCCC(=O)SCC#N>>CCCC1(O)N=C=CS1  360 ± 3  301 ± 9
CC(=O)c1ccc[nH]1.F>>CC(O)(F)c1ccc[nH]1  130 ± 3  -10 ± 3
CC(=O)c1ccc[nH]1.F>>CC(=O)C1(F)CC=CN1  193 ± 3  59 ± 3
CC(=O)c1ccc[nH]1.F>>CC(=O)C1=CCC(F)N1  194 ± 3  35 ± 3
CC(=O)c1ccc[nH]1.F>>CC(=O)C1(F)C=CCN1  218 ± 3  68 ± 3
CC(=O)c1ccc[nH]1.F>>CC(=O)[C@H]1NC=C[C@@H]1F  221 ± 3  74 ± 3
CC(=O)c1ccc[nH]1.F>>CC(=O)C1=CC(F)CN1  231 ± 3  64 ± 3
CN[C@H](C)[C@@]1(C)C[C@]1(C)Cl>>C=C1C[C@]1(C)[C@@H](C)NC.Cl  260 ± 3  123 ± 3
CN[C@H](C)[C@@]1(C)C[C@]1(C)Cl>>C=C(C(C)NC)C(C)(C)Cl  310 ± 3  -28 ± 3
CN[C@H](C)[C@@]1(C)C[C@]1(C)Cl>>C=C(Cl)C(C)(C)C(C)NC  336 ± 9  -9 ± 3
CN[C@H](C)[C@@]1(C)C[C@]1(C)Cl>>C.C/N=C/[C@@]1(C)C[C@]1(C)Cl  350 ± 9  46 ± 3
CN[C@H](C)[C@@]1(C)C[C@]1(C)Cl>>C.C/N=C\[C@@]1(C)C[C@]1(C)Cl  351 ± 9  64 ± 3
CN[C@H](C)[C@@]1(C)C[C@]1(C)Cl>>C/C=N/C.C[C@@H]1C[C@]1(C)Cl  418 ± 3  65 ± 3